Calculated reactions (gas phase, no zero-point energy; relative to separate molecules; closed-shell steps only; machine-learned potential)

{
  "reactant": "S=C1SCOC2=C1S2",
  "reactions_ev": [
    {
      "product": "[CH2-][S+]1S/C1=C1\\SC1=O",
      "barrier": 0.6,
      "error": 0.02,
      "type": "[2,5] sigmatropic shift"
    },
    {
      "product": "C=[S+]C(=S)C1=C([O-])S1",
      "barrier": 0.6,
      "error": 0.02,
      "type": "ring opening"
    },
    {
      "product": "[C]1S[C@]23OCS[C@]12S3",
      "barrier": 2.76,
      "error": 0.03
    }
  ]
}

{
  "reactant": "N#CC1CSSCC1=O",
  "reactions_ev": [
    {
      "product": "C=C(C#N)C(=O)CSS",
      "barrier": 2.54,
      "error": 0.03
    },
    {
      "product": "N#CC(CS)C(=O)C=S",
      "barrier": 2.61,
      "error": 0.03
    },
    {
      "product": "N=C=CCSSC=C=O",
      "barrier": 3.16,
      "error": 0.03
    },
    {
      "product": "N#CC(C=S)C(=O)CS",
      "barrier": 3.21,
      "error": 0.03
    }
  ]
}

{
  "reactant": "C=NC(=C)CN.CC1=CC1N=N",
  "reactions_ev": [
    {
      "product": "C=C(CN)[N-]C[N+](=N)C1C=C1C",
      "barrier": 0.75,
      "error": 0.04,
      "type": "addition"
    },
    {
      "product": "C[C@]12CN=C(CN)C[C@H]1[C@H]2N=N",
      "barrier": 1.31,
      "error": 0.04,
      "type": "[4+2] cycloaddition"
    },
    {
      "product": "C[C@]12CC(CN)=NC[C@H]1[C@H]2N=N",
      "barrier": 1.53,
      "error": 0.04,
      "type": "[4+2] cycloaddition"
    },
    {
      "product": "CC1=C(C/N=C(/C)CN)C1N=N",
      "barrier": 2.52,
      "error": 0.04,
      "type": "addition"
    }
  ]
}

{
  "reactant": "C#CCC(N)Br.C1=CC2=C(N=1)NS2",
  "reactions_ev": [
    {
      "product": "NC(Br)C/[C-]=C\\C12C=C=NC13N[S+]23",
      "barrier": 1.01,
      "error": 0.1
    },
    {
      "product": "NC(Br)C=C=CC1C=NC23N[S+]2[C-]13",
      "barrier": 1.06,
      "error": 0.1
    }
  ]
}

{
  "reactant": "CC(C)(N)OC(=S)C(=O)O",
  "reactions_ev": [
    {
      "product": "CC1(C)NC(O)(O)C(=S)O1",
      "barrier": 1.83,
      "error": 0.03
    },
    {
      "product": "CC1(C)NSC(=C(O)O)O1",
      "barrier": 3.0,
      "error": 0.03
    }
  ]
}

{
  "reactant": "CC(C)(O)P(C#N)C#CCO",
  "reactions_ev": [
    {
      "product": "CC(C)=O.N#CP=C=CCO",
      "barrier": 1.61,
      "error": 0.03,
      "type": "loss of acetone"
    },
    {
      "product": "C=C(C)O.N=C=PC#CCO",
      "barrier": 2.37,
      "error": 0.03
    },
    {
      "product": "CC(C)(O)P(C#N)/C=C1\\CO1",
      "barrier": 3.49,
      "error": 0.03
    },
    {
      "product": "C#CP(C#N)C(C)(C)O.C=O",
      "barrier": 3.6,
      "error": 0.03,
      "type": "loss of formaldehyde"
    },
    {
      "product": "C.CC(=O)P(C#N)C#CCO",
      "barrier": 3.99,
      "error": 0.03,
      "type": "loss of methane"
    }
  ]
}

{
  "reactant": "[NH2+]=C/C=C/O",
  "reactions_ev": [
    {
      "product": "OC1C=C[NH2+]1",
      "barrier": 1.72,
      "error": 0.02,
      "type": "ring closure (ring of 4)"
    },
    {
      "product": "C#CC=[NH2+].O",
      "barrier": 3.46,
      "error": 0.02,
      "type": "loss of water"
    },
    {
      "product": "N=CCC=[OH+]",
      "barrier": 4.23,
      "error": 0.02
    }
  ]
}

{
  "reactant": "C1=C2CN[SiH](CC1)S2",
  "reactions_ev": [
    {
      "product": "S=C1CN[Si@H]2CC[C@H]12",
      "barrier": 2.09,
      "error": 0.03,
      "type": "[1,3] shift of a group"
    },
    {
      "product": "C=C1C=CC[SiH](N)S1",
      "barrier": 2.83,
      "error": 0.02
    },
    {
      "product": "CC/C=C1/CN=[SiH]S1",
      "barrier": 3.79,
      "error": 0.02
    }
  ]
}